Computed reactions, easiest found (electronic energies, gas phase; relative to separate molecules; machine-learned potential)

product, barrier, reaction energy (kcal/mol)

Start: FC(F)c1ccco1.O=[O+][O-]
FC(F)[C@]12OC=C[C@H]1OOO2	5 ± 1	-46 ± 1
OOOC(F)(F)c1ccco1	27 ± 2	-50 ± 1

* * *

Start: Clc1ccco1.O=[O+][O-]
ClC1=C[C@H]2OOO[C@H]2O1	5 ± 1	-48 ± 1
Cl[C@]12OC=C[C@H]1OOO2	6 ± 1	-46 ± 1

* * *

Start: N#Cc1ccc(-c2ccco2)cc1.O=[O+][O-]
N#Cc1ccc([C@]23OC=C[C@H]2OOO3)cc1	5 ± 1	-43 ± 1
N#CC1=C[C@H]2OOO[C@@]2(c2ccco2)C=C1	14 ± 1	-16 ± 1
N#CC1=CC=C(c2ccco2)[C@H]2OOO[C@@H]12	14 ± 1	-23 ± 1
N#C[C@]12C=CC(c3ccco3)=C[C@H]1OOO2	17 ± 1	-16 ± 1
c1coc(-c2ccc(C3=NOOO3)cc2)c1	20 ± 1	-20 ± 1
N#Cc1ccc(-c2ccco2)cc1OOO	37 ± 2	-43 ± 1

* * *

Start: CP(C)c1ccco1.O=[O+][O-]
CP1(C)(c2ccco2)OOO1	-2 ± 1	-61 ± 1
CP(C)C1=C[C@H]2OOO[C@H]2O1	3 ± 1	-47 ± 1